Loss of methane, calculated (electronic energies, gas phase; products apart; closed-shell steps only)

(barrier, reaction energy; kcal/mol)
CC1=C(P(C)S)C(Cl)CC1 → C.CC1=C(P=S)C(Cl)CC1: 72.5 ± 2.1, 12.9 ± 0.7
C/C=N\C(C)(OC)ON → C.COC1(C)N=CNO1: 81.0 ± 0.6, -3.1 ± 0.6
C[C@@H]1N=CC[C@H]1N → C.NC1C=CN=C1: 81.1 ± 0.5, 23.0 ± 0.5
CC=C=C(S)CC(C)CN → C.C#CC(=S)CC(C)CN: 82.3 ± 0.7, 18.8 ± 0.7
C/N=C\C(C)SC → C.C=N/C=C\SC: 86.0 ± 0.5, 18.0 ± 0.5
C=CC(C)(O)CCCO → C.C=CC(=O)CCCO: 87.4 ± 0.4, 5.8 ± 0.4
CC#CC(COC)OC → C.CC#CC(C=O)OC: 90.8 ± 2.0, 0.9 ± 0.4
BC/C=C(/C)O → BCC=C=O.C: 91.3 ± 0.4, 17.3 ± 0.4
CC[C@@](CCl)(OCN)[C@H](C)O → C.CCC(C=O)(CCl)OCN: 95.4 ± 0.8, 14.6 ± 0.8
CN(C)CC(C)(N)CO → C.CN(C)/C=C(/N)CO: 107.2 ± 0.7, 18.1 ± 0.6